Calculated relative energies of isomers, kcal/mol (electronic energies, gas phase; best shapes found; ±0.5 kcal/mol)

CCc1ccc(Cl)cc1 < CC=C1C=CC(Cl)C=C1 < ClC1C=CC2(C=C1)CC2
0, 26, 38

COC1=C[C@H]2C[C@@H]12 < C/C=C1C=C/1OC < COC1=C2[C@H]1[C@H]2C
0, 12, 28